Calculated reactions, lowest barriers found (electronic energies, gas phase; reactants and products apart; from a machine-learned potential, ±0.7 kcal/mol)

{"reactant": "CC#CS/C=C/C", "reactions_kcal_mol": [{"product": "C=CC1S/C1=C\\C", "barrier": 53.0, "reaction_energy": -9.8}, {"product": "C#CC.CC=C=S", "barrier": 54.6, "reaction_energy": 23.5}, {"product": "C=C=[C-]/[S+]=C\\CC", "barrier": 58.0, "reaction_energy": 37.4, "type": "[1,6] hydrogen shift"}, {"product": "C#CC.C=CC=S", "barrier": 71.9, "reaction_energy": 20.4}]}

{"reactant": "CC[C@@]1(C)C(=O)[SiH2][C@]1(C)O", "reactions_kcal_mol": [{"product": "CC/C(C)=C(/O)[SiH2]C(C)=O", "barrier": 32.4, "reaction_energy": -9.7}, {"product": "C=C(O)[SiH2]/C(O)=C(\\C)CC", "barrier": 42.9, "reaction_energy": -1.2}, {"product": "CCC(C)(C(C)=O)C(O)=[SiH2]", "barrier": 43.1, "reaction_energy": 16.5}, {"product": "CC(O)=[SiH2].CCC(C)=C=O", "barrier": 50.3, "reaction_energy": 44.1, "type": "retro-[2+2] cycloaddition"}, {"product": "CCC(C)C(=O)[SiH2]C(C)=O", "barrier": 78.2, "reaction_energy": -10.0}]}

{"reactant": "C=CO.COOCOC(C)=O", "reactions_kcal_mol": [{"product": "COOCOC(C)(O)CC=O", "barrier": 26.9, "reaction_energy": -6.3, "type": "addition"}]}

{"reactant": "CNc1cc(=O)/c(=N\\N)c1=O", "reactions_kcal_mol": [{"product": "CNC1=CC(O)=C(N=N)C1=O", "barrier": 15.1, "reaction_energy": 14.7, "type": "[1,5] hydrogen shift"}, {"product": "C/N=c1\\cc(O)/c(=N\\N)c1=O", "barrier": 124.1, "reaction_energy": 25.1, "type": "[1,5] hydrogen shift"}]}